Computed reactions and their energies (gas phase, electronic energies; products apart; closed-shell steps only)

reaction, reaction energy (kcal/mol)
CC[C@@](C)(N=N)C(=O)[C@H](C)O >> CC/C(C)=C(\O)C(C)O.N#N  -47.0 ± 0.8
CC[C@@](C)(N=N)C(=O)[C@H](C)O >> CC/C(C)=C(/O)C(C)O.N#N  -47.6 ± 0.8
CC[C@@](C)(N=N)C(=O)[C@H](C)O >> C/C=C(/C)C(=O)C(C)O.N#N.[H][H]  -24.3 ± 0.8
CC[C@@](C)(N=N)C(=O)[C@H](C)O >> CC[C@@H](C)C(=O)[C@H](C)O.N#N  -59.3 ± 0.8
CC[C@@](C)(N=N)C(=O)[C@H](C)O >> CC[C@@]1(C)N=N[C@@]1(O)[C@H](C)O  +6.0 ± 0.8
C1=N[C@@H]2N[C@H]1CO2 >> C=O.c1c[nH]cn1  -7.1 ± 0.5
C1=N[C@@H]2N[C@H]1CO2 >> N=CC1COC=N1  -9.8 ± 0.5
C1=N[C@@H]2N[C@H]1CO2 >> [C-]#[N+]C1NCCO1  +8.3 ± 0.5
C1=N[C@@H]2N[C@H]1CO2 >> N[C@@H]1[C@@H]2N=CO[C@H]12  +4.4 ± 0.5
O=C=C(O)OCNC=O >> C=N.O=CC(=O)C(=O)O  +1.1 ± 0.6
O=C=C(O)OCNC=O >> O=C=C(O)OC/N=C/O  +18.8 ± 0.6
C#CSC(=N)C1CNBC1=N >> C=C=S.N#CC1CNBC1=N  -4.7 ± 0.8
C#CSC(=N)C1CNBC1=N >> C#CSC#N.NC1=CCNB1  +15.7 ± 0.8
C#CSC(=N)C1CNBC1=N >> C=C=S.N=C=C1CNBC1=N  +15.6 ± 0.8
C#CSC(=N)C1CNBC1=N >> N=C1BN2C[C]SC(=N)C1C2  +25.6 ± 0.8
C#CSC(=N)C1CNBC1=N >> C#CSC1=N[BH-]=[NH+]CC1C=N  -11.2 ± 0.8
CN[SiH](F)C(C)(C)C >> C=N.CC(C)(C)[SiH2]F  +47.0 ± 0.6
CN[SiH](F)C(C)(C)C >> C/N=[SiH]\F.CC(C)C  +52.1 ± 0.6
CN[SiH](F)C(C)(C)C >> CC(C)C.F[SiH]1CN1  +47.0 ± 0.6
CN[SiH](F)C(C)(C)C >> CC(C)(C)[Si]1(F)CN1.[H][H]  +52.1 ± 0.6
C=NC(=C)C(C)(O)OC=N >> C=N/C(C)=C(/C)O.N=C=O  -12.2 ± 0.7
C=NC(=C)C(C)(O)OC=N >> C=N/C(C)=C(\C)O.N=C=O  -7.7 ± 0.7
C=NC(=C)C(C)(O)OC=N >> C=N[C]C.CC(=O)OC=N  +31.3 ± 0.7
C=NC(=C)C(C)(O)OC=N >> C=N[C@@]1(C)O[C@]1(C)OC=N  +9.7 ± 0.7
C=NC(=C)C(C)(O)OC=N >> C=C1NCOC1(C)OC=N  -3.9 ± 0.7
C=NC(=C)C(C)(O)OC=N >> C/N=C1\CC(=N)OC1(C)O  -22.4 ± 0.7
C=NC(=C)C(C)(O)OC=N >> C=C([N-]C)C(C)(O)OC#[NH+]  +64.9 ± 2.1
C=NC(=C)C(C)(O)OC=N >> C=C(O)OC=N.C=C=NC  +36.8 ± 0.7